Calculated reactions, lowest barriers found (electronic energies, gas phase; products apart)

# SC1CN=C1Cl
- C=N/C(Cl)=C/S: ΔE = -0.24 ± 0.02 eV   Ea = 1.36 ± 0.02 eV
- C=N/C(Cl)=C\S: ΔE = -0.23 ± 0.02 eV   Ea = 1.88 ± 0.02 eV
- Cl[C@@]12NC[C@@H]1S2: ΔE = 0.38 ± 0.02 eV   Ea = 2.61 ± 0.02 eV
- C/N=C(/Cl)C=S: ΔE = 0.00 ± 0.02 eV   Ea = 3.03 ± 0.02 eV
- SC1C=[NH+][C-]1Cl: ΔE = 1.85 ± 0.02 eV   Ea = 3.58 ± 0.02 eV
- ClC1=NC=C1.S: ΔE = 2.40 ± 0.02 eV   Ea = 3.65 ± 0.09 eV